Isomers by computed energy, kcal/mol (gas phase, no zero-point energy; best shapes found; machine-learned potential, ±0.6 kcal/mol)

CC(=S)C(Cl)CN  0.0
C/C(Cl)=C(\S)CN  1.1
C/C(S)=C(\Cl)CN  2.3
C=C(Cl)C(C)(N)S  2.5
C[C@H](S)[C@@]1(Cl)CN1  14.4

BN(C(C)=O)C(=S)C(C)F  0.0
C/C(F)=C1/S[BH2-]/[N+]1=C(/C)O  11.9
BN(C(=C)O)C(=S)C(C)F  17.5
BN(C(=C)O)/C(S)=C(/C)F  21.4
CC(F)C(=S)[NH+]1[BH2-]CC1=O  24.9